Substituent effects on [R]C=CC(=O)OC with hydrogen chloride, computed (gas phase, electronic energies; reactants and products apart; lowest routes found; ±3 kJ/mol)

R = methoxy: CO/C=C/C(=O)OC.Cl → CO.CO/C=C/C(=O)Cl

| R | barrier (kJ/mol) | reaction energy (kJ/mol) |
|---|---|---|
| trimethylsilyl | 120 | 55 |
| methoxy | 125 | 51 |
| ethyl | 136 | 55 |
| formyl | 136 | 63 |
| acetamido | 137 | 53 |
| cyano | 143 | 66 |
| hydroxy | 144 | 55 |
| oxiranyl | 145 | 58 |